Easiest reactions found, calculated (gas phase, electronic energies; relative to separate molecules; products apart, ions in contact; closed-shell steps only; from a machine-learned potential, ±2 kJ/mol)

Reactions of COCO[S+](C)CC(=O)O

| product | barrier (kJ/mol) | reaction energy (kJ/mol) | kind |
|---|---|---|---|
| C=O.CO[S+](C)CC(=O)O | 289 | +41 | loss of formaldehyde |
| C=O.COC(=[OH+])CS(C)=O | 305 | +106 | loss of formaldehyde |

Reactions of COC([O-])(O)CBr

| product | barrier (kJ/mol) | reaction energy (kJ/mol) | kind |
|---|---|---|---|
| CO.O=C([O-])CBr | 48 | -104 | loss of methanol |
| COC(=O)CO.[Br-] | 54 | -147 | loss of bromide |
| CO.[O-]/C(O)=C\Br | 86 | +9 | loss of methanol |
| COC(O)(O)[CH-]Br | 205 | +133 | [1,3] hydrogen shift |

Reactions of CCCCC=O.CCPO

| product | barrier (kJ/mol) | reaction energy (kJ/mol) | kind |
|---|---|---|---|
| CCCCCOP(O)CC | 157 | -140 | addition |

Reactions of CON(P)C/C=C(/C)Br

| product | barrier (kJ/mol) | reaction energy (kJ/mol) | kind |
|---|---|---|---|
| C/C(Br)=C/CN=P.CO | 200 | -57 | loss of methanol |
| Br.C=C=CCN(P)OC | 269 | +146 | loss of hydrogen bromide |
| C/C(Br)=C/C=N.COP | 306 | -116 |  |
| CON1C[C@H]([C@H](C)Br)P1 | 328 | -32 |  |

Reactions of C[SiH](O)C1(C#N)CC1

| product | barrier (kJ/mol) | reaction energy (kJ/mol) | kind |
|---|---|---|---|
| C[SiH](O)N=C=C1CC1 | 243 | +88 | [1,3] shift of a group |
| C=C[C@H](C#N)[Si@H](C)O | 259 | -17 |  |
| C.N#CC1([SiH]=O)CC1 | 282 | +192 | loss of methane |
| C=[SiH]O.N#CC1CC1 | 372 | +244 |  |
| [C-]#[N+][Si](C)(O)C1CC1 | 386 | -48 |  |
| C[Si@H](O)[C@@]12C[C@@H]1C2=N | 441 | +161 |  |

Reactions of CC12OC(=O)N1O2

| product | barrier (kJ/mol) | reaction energy (kJ/mol) | kind |
|---|---|---|---|
| CC(=O)ON=C=O | 82 | -120 |  |